Loss of formaldehyde: 6 computed examples (gas phase, no zero-point energy; products apart, ions in contact; closed-shell steps only; machine-learned potential, ±0.6 kcal/mol)

barrier, reaction energy in kcal/mol
NC(O)(P)C/N=N\CO | C=O.N=NCC(N)(O)P | 43.0 | 16.1
C=C[C@@H](C=O)C[C@H](C=C)CCl | C=C=CCC(C=C)CCl.C=O | 87.5 | 39.9
O=CCCC(Br)CO | C=CC(Br)CO.C=O | 77.0 | 31.4
COCO/C(C)=[S+]\C | C=O.CO/C(C)=[S+]\C | 64.3 | 5.9
C=CC(Br)CCCCO | C=CC(Br)CCC.C=O | 93.4 | 18.2
CCC(C)/C(N)=C(/C)CO | C/C=C(\N)C(C)CC.C=O | 66.4 | 19.5